Computed reactions and their energies (gas phase, no zero-point energy; products apart; from a machine-learned potential, ±0.6 kcal/mol)

**C[Si](C)(CCN)C(N)O**
  C[Si](C)(C=O)CCN.N   ΔE 12.9 kcal/mol  (loss of ammonia)
  C[Si](C)(C=N)CCN.O   ΔE 12.7 kcal/mol  (loss of water)
  C=C[Si](C)(C)C(N)O.N   ΔE 15.7 kcal/mol  (loss of ammonia)
  CCN.C[Si]1(C)NC1O   ΔE 29.8 kcal/mol
  C=N.C[Si](C)(C)C(N)O   ΔE 21.0 kcal/mol